Loss of formaldehyde, calculated barrier and reaction energy (gas phase, no zero-point energy; products apart; closed-shell steps only)

(barrier, reaction energy; kcal/mol)
OCOCOCc1ccc(C(F)(F)F)cc1>>C=O.OCOCc1ccc(C(F)(F)F)cc1  53.1 ± 1.1  17.1 ± 1.1
C#CCCOCOC[N+](=O)[O-]>>C#CCCOCON=O.C=O  60.2 ± 0.8  12.7 ± 0.8
SCOCOCc1ccc(Cl)cc1>>C=O.SCOCc1ccc(Cl)cc1  71.6 ± 0.9  15.8 ± 0.9
NCCOCOCC(N)=O>>C=O.NCCOCC(N)=O  73.1 ± 0.7  14.4 ± 0.7
COCOCF>>C=O.COCF  82.0 ± 0.4  16.3 ± 0.4
NCOCOCCl>>C=O.NCOCCl  82.8 ± 0.5  13.7 ± 0.5